Computed barriers and reaction energies (gas phase, no zero-point energy; products apart; closed-shell steps only; ±0.6 kcal/mol)

CN/[N:4]=C/[NH:3][CH2:2][CH2:1]C>>CN[NH:4]C=[NH:3].C[CH:1]=[CH2:2]
broken C1-H5, C2-N3; formed N4-H5
reaction energy 19.1 kcal/mol; Ea = 56.5 kcal/mol

CCCN/C=[N:1]/[NH:2][CH3:3]>>CCCNC=[NH:1].[NH:2]=[CH2:3]
broken N1-N2, C3-H4; formed N1-H4
reaction energy -3.3 kcal/mol; Ea = 71.2 kcal/mol

CCCN/[CH:1]=[N:2]/[NH:3][CH3:4]>>CCCN[C:1]#[N:2].[NH2:3][CH3:4]
broken C1-H5, N2-N3, C4-H6; formed N3-H6, C4-H5
reaction energy -7.8 kcal/mol; Ea = 81.8 kcal/mol

CN/N=C/[NH:3][CH2:2][CH2:1]C>>CN/N=C/[N:3]=[CH2:2].C[CH3:1]
broken C1-C2, N3-H4; formed C1-H4
reaction energy 23.8 kcal/mol; Ea = 100.0 kcal/mol

C/N=[C:1]1\[PH:2][CH2:3][CH:4]1O>>CN=[C:1]=[CH:4]O.[PH:2]=[CH2:3]
broken C1-P2, C3-C4
reaction energy 49.2 kcal/mol; Ea = 59.1 kcal/mol

C/[N:1]=C1/C(O)C[PH:2]1>>C[NH:1]C1=[P:2]CC1O
broken P2-H3; formed N1-H3
reaction energy -4.2 kcal/mol; Ea = 60.7 kcal/mol

C/N=[C:1]1\[PH:2]C[CH:3]1[OH:4]>>C([PH2:2])[CH:3]=[O:4].C[N+]#[C-:1]
broken C1-P2, C1-C3, O4-H5; formed P2-H5
reaction energy 19.6 kcal/mol; Ea = 63.2 kcal/mol

C/N=C1\P[CH2:1][CH:2]1[OH:3]>>C/N=C(\P[CH3:1])[CH:2]=[O:3]
broken C1-C2, O3-H4; formed C1-H4
reaction energy -4.2 kcal/mol; Ea = 84.5 kcal/mol

C/[N:1]=C1\PC[CH:2]1O>>C[NH:1]C1=[C:2](O)CP1
broken C2-H3; formed N1-H3
reaction energy 2.2 kcal/mol; Ea = 85.7 kcal/mol

CNCC1[CH2:1]C=CC[NH:2]1>>CNCC1[CH:1]=C[CH-]C[NH2+:2]1
broken C1-H3; formed N2-H3
reaction energy 47.0 kcal/mol; Ea = 67.7 kcal/mol

CNC[CH:1]1[CH2:2]C=[CH:3]C[NH:4]1>>CNC/[CH:1]=[N:4]\C[CH2:3]C=[CH2:2]
broken C1-C2, N4-H5; formed C3-H5
reaction energy 18.5 kcal/mol; Ea = 75.3 kcal/mol

CN[CH2:1][CH:2]1CC=CC[NH:3]1>>CN/[CH:1]=[CH:2]/C/C=C\C[NH2:3]
broken C1-H4, C2-N3; formed N3-H4
reaction energy 12.7 kcal/mol; Ea = 76.7 kcal/mol

CNC[CH:1]1[CH2:2]C=CC[NH:3]1>>CNC/[CH:1]=[N:3]/C/C=C\[CH3:2]
broken C1-C2, N3-H4; formed C2-H4
reaction energy 15.1 kcal/mol; Ea = 106.6 kcal/mol

CN[CH2:1]C1C[CH:2]=[CH:3]CN1>>CN[C@@H:1]1[C@H]2C[CH2:2][C@@H:3]1CN2
broken C1-H4; formed C1-C3, C2-H4
reaction energy -9.0 kcal/mol; Ea = 109.3 kcal/mol